Calculated reaction path (gas phase, no zero-point energy; machine-learned potential, ±0.5 kcal/mol)

CC(=O)C(O)(O)F → CC(=O)C(=O)O.F (loss of hydrogen fluoride)

12
reactant, positions in Å
C 0.552 -0.075 -1.518
C 0.506 -0.482 -0.080
O 1.229 -1.312 0.421
C -0.550 0.201 0.820
O -0.397 -0.164 2.102
O -0.529 1.573 0.719
F -1.777 -0.231 0.326
H 1.284 -0.677 -2.046
H -0.433 -0.202 -1.964
H 0.816 0.979 -1.586
H 0.225 -0.908 2.101
H -1.221 1.836 0.108

12
transition state, 30.2 kcal/mol above the reactant
C 0.597 -0.018 -1.468
C 0.437 -0.490 -0.065
O 0.857 -1.537 0.377
C -0.247 0.404 0.975
O -0.162 -0.047 2.171
O -0.637 1.608 0.782
F -1.865 -0.014 -0.138
H 1.433 -0.540 -1.921
H -0.323 -0.244 -2.004
H 0.749 1.058 -1.498
H 0.259 -0.932 2.082
H -1.396 1.288 0.110

12
product, -9.7 kcal/mol relative to the reactant
C 0.442 -0.342 -1.278
C 0.659 -0.596 0.170
O 1.441 -1.392 0.641
C -0.167 0.230 1.180
O 0.141 -0.039 2.434
O -1.005 1.037 0.866
F -2.057 1.645 -1.488
H 1.042 -1.029 -1.865
H -0.615 -0.434 -1.524
H 0.713 0.690 -1.505
H 0.833 -0.724 2.401
H -1.725 1.493 -0.630

Changing bonds at start, saddle and product (Å; atoms numbered as listed): C4-F7 1.39, 2.01, 3.56; O6-H12 0.96, 1.06, 1.72; F7-H12 2.15, 1.41, 0.93